[1,2] hydrogen shift: 12 computed examples (electronic energies, gas phase; closed-shell steps only; machine-learned potential)

barrier, reaction energy in kcal/mol
C=C[C@H](N=C)[C@H](C)F → C=C[C-]([NH+]=C)C(C)F: 67.3 ± 0.6, 21.4 ± 0.6
C=NC1N=CCC1=O → C=NC1=C([O-])CC=[NH+]1: 66.5 ± 0.6, 10.3 ± 0.6
CC1(N)CCN=N1 → CC1(N)CC=[NH+][N-]1: 68.2 ± 0.5, 21.7 ± 0.5
CCCC(C)(P)NO → CCCC(C)(P)[NH2+][O-]: 49.2 ± 0.6, 18.3 ± 0.6
C=NC1N=CCC1=O → C=[NH+]C1=C([O-])CC=N1: 58.0 ± 0.6, 5.8 ± 0.6
C=C1C(=C=CN)C(=O)C1Cl → C=C1C(C=C=[NH2+])=C([O-])C1Cl: 48.0 ± 0.7, 14.7 ± 0.8
COc1[nH+][c-]c(F)o1 → COc1ncc(F)o1: 44.0 ± 0.6, -49.0 ± 0.6
CC1=NNOC1(C)F → C[C-]1[NH+]=NOC1(C)F: 57.6 ± 0.6, 19.1 ± 0.6
O=Nc1cnsc1 → O=Nc1[c-][nH+]sc1: 81.2 ± 0.5, 42.3 ± 0.5
O=Nc1cnsc1 → O=NC1=CN=[SH]#C1: 86.4 ± 0.5, 75.5 ± 0.5
NC1=CC=C=CC1=O → [NH2+]=C1C=C=CC=C1[O-]: 56.9 ± 2.1, 6.0 ± 2.1
C=C(Cl)C(C)(C[SiH3])OC → C=C(Cl)C(C)(C[SiH3])[OH+][CH2-]: 89.0 ± 0.6, 83.2 ± 0.6